Loss of hydrogen fluoride: 6 computed examples (electronic energies, gas phase; products apart; closed-shell steps only; ±0.5 kcal/mol)

reaction energy in kcal/mol
CC(CS)/C(F)=C/O>>CC(=C=CO)CS.F  26
C=CCC(COC=N)C(=N)F>>C=CCC(C#N)COC=N.F  4
CCC(O)C(F)F>>CCC(F)C=O.F  12
C#CCCC(O)CF>>C#CCCC(=C)O.F  9
O=C(O)C(O)CF>>C=C(O)C(=O)O.F  5
CCN1CC1F>>CCN1C=C1.F  55